Addition: 6 computed examples (electronic energies, gas phase; relative to separate molecules; closed-shell steps only)

(reaction energy; eV)
CC(=S)C(C)=S.C[Si](C)(N)N=S | C/C(S)=C(/C)SN[Si](C)(C)N=S | -0.39 ± 0.09
C=NCN(N)S.O=C1[BH2-][OH+]C1 | NN(S)/C=N/COC1[BH2-][OH+]C1 | -0.58 ± 0.03
C=C/C=C\Cl.COn1ncnn1 | C/C=C/C(Cl)c1nnn(OC)n1 | -1.04 ± 0.04
BC(C)N=C.C/[Si-]=[NH+]/C=C/O | C=N[C@@H](C)[BH2-][C@@H](C=[OH+])/[NH+]=[Si-]/C | -0.55 ± 0.03
C/C=C\OC=N.OB1C=CCO1 | C[C@@H](COC=N)[C@@H]1C=COB1O | -0.83 ± 0.04
CC(S)C=C=O.S=C1NSSS1 | C[C@@H](S)[C@@H](C=O)SC1=NSSS1 | -0.96 ± 0.04